Calculated barriers (electronic energies, gas phase; relative to separate molecules; closed-shell steps only)

Start: CCC(=C=O)N(C)N

| product | barrier (kJ/mol) |
|---|---|
| CC/C(=C\[O-])[N+](C)=N | 157 ± 2 |
| C=NC(=C=O)CC.N | 219 ± 9 |
| CC/C(=N\N)C(C)=O | 256 ± 2 |


Start: CC(=S)/N=C/S.C[C@H]1CB[C@H]1F

| product | barrier (kJ/mol) |
|---|---|
| C/C(S)=N/[C@@H](S)[C@]1(C)CB[C@H]1F | 168 ± 4 |


Start: C#CC1=[S+][BH2-]1.CC1(CN)NO1

| product | barrier (kJ/mol) |
|---|---|
| CC(=O)CN.NC#CC1=[S+][BH2-]1 | 181 ± 3 |


Start: CC(N=N)SCC=N

| product | barrier (kJ/mol) |
|---|---|
| C[CH-][SH+]CC=N.N#N | 116 ± 2 |
| CC1NNNC=CS1 | 171 ± 2 |
| CC1=NNNCCS1 | 204 ± 2 |
| CCSCC=N.N#N | 238 ± 3 |
| CC(N=N)S/C=C/N | 259 ± 2 |